Isomers by computed energy, kJ/mol (electronic energies, gas phase; best shapes found)

isomer,energy
Nc1ccc(/C=C/C(O)[N+](=O)[O-])cc1,0
Nc1ccc(/C=C/C(O)ON=O)cc1,2 ± 4
Nc1ccc(C(/C=C\O)ON=O)cc1,17 ± 4

isomer,energy
O=C(O)C(=O)CC[SiH3],0
O=C(O)C(O)/C=C/[SiH3],41 ± 2
OC(O)=C(O)/C=C/[SiH3],118 ± 2
OC1(O)OC1/C=C/[SiH3],167 ± 2

isomer,energy
OC1=CC=C(Cl)CC1,0
OC1CC=CC=C1Cl,22 ± 2
OC1C=CC(Cl)=CC1,24 ± 2
ClC1=CC[C@@H]2O[C@@H]2C1,66 ± 2
ClC1=C[C@@H]2O[C@@H]2CC1,71 ± 2
O[C@@]12CC=C(Cl)[C@@H]1C2,76 ± 2
O[C@@H]1[C@@H]2C=C(Cl)C[C@H]12,80 ± 2
C=C/C(Cl)=C\C=C\O,86 ± 2

isomer,energy
CC(=O)/C=C/CO,0
O=C/C=C\CCO,23 ± 1
O=CC/C=C/CO,35 ± 1
O/C=C/C=C/CO,52 ± 1
O/C=C/C=C\CO,53 ± 1
OC/C=C/C1CO1,123 ± 1
OCC=C=CCO,128 ± 1
C1O[C@H]1C[C@@H]1CO1,166 ± 1